Substitution at carbon, calculated (electronic energies, gas phase; relative to the pair in contact; products in contact; machine-learned potential, ±3 kJ/mol)

(barrier, reaction energy; kJ/mol)
- C=[N+]([O-])[O-].COCOCCCl → C=[N+]([O-])OCCOCOC.[Cl-]: 93, -35
- C=[N+]([O-])[O-].CCF → CCC[N+](=O)[O-].[F-]: 125, -55
- C=[N+]([O-])[O-].CCF → C=[N+]([O-])OCC.[F-]: 132, +74
- C=[N+]([O-])[O-].COCOCCCl → C=[N+]([O-])OC.[O-]COCCCl: 162, +107
- C=[N+]([O-])[O-].COCOCCCl → C=[N+]([O-])OCCCl.COC[O-]: 169, +103